Calculated relative energies of isomers, kcal/mol (gas phase, no zero-point energy; best shapes found; ±0.6 kcal/mol)

COCC1=CCCS1 < C/C=C/C(=S)COC < C=C(C)C(=S)COC < C=CCC(=S)COC < COCC(=S)C1CC1 < CO/C=C(/S)C1CC1 < COCC(S)=C1CC1 < CCC1=C(COC)S1
0.0, 12.1, 12.6, 17.7, 19.3, 22.3, 33.1, 41.4